Calculated reaction energies (electronic energies, gas phase; ±0.6 kcal/mol)

CC(C)[C@@H]1[C@H](C)[NH:1][C@@H]1[SH:2] → CC(C)[C@@H]1[C@H](C)[NH2+:1][C@@H]1[S-:2] ([1,3] hydrogen shift): broken S2–H3; formed N1–H3; ΔE = 13.8 kcal/mol

CC(C)[C@@H:1]1[C@H](C)N[C@@H:2]1[SH:3] → CC(C)[CH2:1]C(C)N[CH:2]=[S:3] (rearrangement): broken C1–C2, S3–H4; formed C1–H4; ΔE = -21.9 kcal/mol